Loss of formaldehyde, calculated (gas phase, electronic energies; products apart; closed-shell steps only)

(reaction energy, barrier; kcal/mol)
C/N=C(\C)[C@@]1(CO)O[C@@]1(N)O>>C/N=C(\C)[C@H]1O[C@@]1(N)O.C=O  23.5 ± 0.8  97.4 ± 0.8
CON1CCCC1=C=O>>C=O.O=CC1=NCCC1  -34.5 ± 0.6  22.3 ± 0.7
CO/C=C(\F)OCO>>C=O.CO/C=C(/O)F  15.6 ± 0.6  52.9 ± 0.6
C#C[C@@](C)(O)[C@@](N)(C=C)OC>>C#CC(C)(O)/C(N)=C\C.C=O  15.2 ± 0.8  43.4 ± 0.8
CCCC(=C=N)COC>>C=O.CCCC(C)=C=N  8.7 ± 0.6  75.2 ± 2.1
CO/C=C(\F)OCO>>C=O.COCC(=O)F  -10.6 ± 0.6  26.8 ± 0.6
CCCC(=C=N)COC>>C=C(C=N)CCC.C=O  -0.2 ± 0.6  49.0 ± 0.7
C=CC(CO)OC=N>>C/C=C\OC=N.C=O  19.4 ± 0.6  52.1 ± 0.6
CPCC=O>>C=O.C=PC  33.7 ± 0.4  64.8 ± 0.3
CN1CN(C=O)CCP1>>C=O.CN1CN=CCP1  40.9 ± 0.6  89.9 ± 0.6